Lowest calculated barriers found (electronic energies, gas phase; reactants and products apart; closed-shell steps only; machine-learned potential)

Reactant: CC1=C(C(C)(F)CO)N1
Product: C[C@@H]1N[C@@]12OC[C@@]2(C)F
Barrier: 62.6 ± 0.6 kcal/mol
Reaction energy: -26.9 ± 0.6 kcal/mol

Reactant: CC1=C(C(C)(F)CO)N1
Product: CC1=N[C@@H]1[C@](C)(F)CO
Barrier: 82.8 ± 2.1 kcal/mol
Reaction energy: -31.4 ± 0.6 kcal/mol

Reactant: FC1=CC1(F)Cl.NN1CCCS1
Product: Cl.FC1=CC1(F)NN1CCCS1
Barrier: 13.5 ± 0.8 kcal/mol
Reaction energy: -6.3 ± 0.8 kcal/mol